Calculated reactions, lowest barriers found (electronic energies, gas phase; ±0.02 eV)

From C/C=C(\N)C1NS1

| product | barrier (eV) | reaction energy (eV) |
|---|---|---|
| C/C=C(\N)[CH-][S+]=N | 2.24 | 0.49 |
| C=C/C(N)=C/NS | 2.62 | -0.02 |